Computed reactions and their energies (gas phase, electronic energies; reactants and products apart; closed-shell steps only; machine-learned potential, ±0.5 kcal/mol)

reaction, reaction energy (kcal/mol)
COC(P)CCS>>CO.P=CCCS,15.5
COC(P)CCS>>C=CC(P)OC.S,22.2
COC(P)CCS>>CO.P/C=C/CS,16.6
COC(P)CCS>>CP.O=CCCS,0.2
COC(P)CCS>>C=S.COC(C)P,27.4
COC(P)CCS>>CCC(OC)PS,-15.4
COC(P)CCS>>CCS.COC=P,16.2
C#CC[C@H]1O[C@@H]1C(C)=O>>C=C=CC(C=O)C(C)=O,-19.0
C#CC[C@H]1O[C@@H]1C(C)=O>>C#CCCC(=O)C(C)=O,-22.6
C#CC[C@H]1O[C@@H]1C(C)=O>>C#CCC(=O)CC(C)=O,-24.7
C#CC[C@H]1O[C@@H]1C(C)=O>>C#C/C=C/C(O)C(C)=O,-14.3
C#CC[C@H]1O[C@@H]1C(C)=O>>C#CCC(C=O)C(C)=O,-19.6
C#CC[C@H]1O[C@@H]1C(C)=O>>C#C/C=C\C(O)C(C)=O,-15.0
FB(F)F.NCC1CO1>>C=[O+]C(CN)[B-](F)(F)F,24.1
FB(F)F.NCC1CO1>>NCC/C=[O+]/[B-](F)(F)F,-34.6